Isomers by computed energy, kJ/mol (gas phase, no zero-point energy; best shapes found)

| isomer | energy |
|---|---|
| C=C1CC(C)N=CO1 | 0 |
| CC1=CC(C)N1C=O | 44 ± 2 |
| C=C=CC(C)NC=O | 55 ± 2 |
| C=C[C@@H]1[C@H](C)N1C=O | 82 ± 2 |
| C=C=CC(C)/N=C/O | 106 ± 2 |

| isomer | energy |
|---|---|
| N[C@H]1C(=O)O[C@H]1Br | 0 |
| OC1(Br)NC=CO1 | 14 ± 2 |
| O[C@@]12N[C@@H]1[C@H](Br)O2 | 172 ± 2 |

| isomer | energy |
|---|---|
| N/N=C/N(O)CO | 0 |
| N=NCN(O)CO | 44 ± 2 |
| NN1CN(O)CO1 | 125 ± 2 |

| isomer | energy |
|---|---|
| C#C/C(C=C)=C(/C)F | 0 |
| C#CC1=CCC1(C)F | 27 ± 2 |
| C=C=C1C=CC1(C)F | 40 ± 2 |
| C=C=C=CCC(=C)F | 52 ± 2 |
| C#C[C@@]12CC[C@]1(F)C2 | 78 ± 2 |
| C#C[C@@]12C[C@@H]1[C@@]2(C)F | 112 ± 2 |

| isomer | energy |
|---|---|
| CB1CN=C(F)[C@@H]1[C@@H](C)Cl | 0 |
| C[C@@H](Cl)[C@@]1(C)BCN=C1F | 54 ± 3 |
| BC/N=C(F)\C(C)=C(\C)Cl | 153 ± 3 |

| isomer | energy |
|---|---|
| CC(=O)C(C)(O)O | 0 |
| CC(O)(O)CC=O | 18 ± 1 |
| CC(O)(O)C1CO1 | 113 ± 1 |
| OCC1CC1(O)O | 122 ± 1 |
| C[C@@]1(O)O[C@@H]1CO | 127 ± 1 |